[R]c1ccco1 with ozone ([3+2] cycloaddition): calculated barriers for 7 substituents R (gas phase, electronic energies; relative to separate molecules; lowest routes found; ±0.9 kcal/mol)

R = 2-oxopropyl: CC(=O)Cc1ccco1.O=[O+][O-] → CC(=O)C[C@@]12OC=C[C@@H]1OOO2

| R | barrier relative to R = H (kcal/mol) | reaction energy (kcal/mol) |
|---|---|---|
| H | 0 | -47 |
| methoxy | -3 | -50 |
| propargyl | -1 | -48 |
| trimethylsilyl | -2 | -44 |
| 2-oxopropyl | -1 | -48 |
| methylsulfinyl | +2 | -47 |
| hydroxymethyl | -2 | -50 |
(R = H: 4 kcal/mol)